Calculated relative energies of isomers, kcal/mol (electronic energies, gas phase; best shapes found; machine-learned potential)

CC1=CCNC=N1 < CC1=NCNC=C1 ≈ CC1=CC=NCN1 < C=C1C=CNCN1 < C=N/C(C)=C\C=N < CC1=N[CH-][NH+]=CC1
0.0, 2.1 ± 0.5, 2.1 ± 0.5, 9.2 ± 0.5, 20.7 ± 0.5, 22.8 ± 0.5

N#CC1(Cl)CCCO1 < N=C(Cl)C1=CCCO1 < ClC1=NC12CCCO2 < ClC12N=C1CCCO2 < Cl[C]/N=C1\CCCO1
0.0, 8.2 ± 0.6, 32.8 ± 0.6, 41.5 ± 0.6, 41.6 ± 0.6

C=C[B-]1(SC(C)(Cl)CF)[NH2+]O1 < CC(Cl)(CF)SC1C[B-]12[NH2+]O2 < CC(Cl)(CF)SC/C=B\ON < CC(Cl)(CF)[S+]1[CH-]C[B-]12[NH2+]O2
0.0, 27.9 ± 0.8, 40.2 ± 0.8, 53.6 ± 0.8

OCC1NCCN1 < NCC/N=C/CO < NCCN/C=C/O
0.0, 5.3 ± 0.5, 13.1 ± 0.5

C[C@@H]1NS[C@H]1C(=O)CN < CC1NS/C1=C(/O)CN < C[C@@H]1NS[C@H]1/C(O)=C\N < CC(/C=C(/[O-])CN)[NH+]=S
0.0, 6.5 ± 0.6, 6.8 ± 0.6, 23.5 ± 2.1

C=N[C@@]1(C)CCC(=O)[C@H]1C < C=N[C@@]1(C)CCC(=O)[C@@H]1C < C=CC1(C)CC=COCN1 < C=NC1(C)CC=COCC1 < C=CC(C)(CCC=O)N=C < C=CC(C)(C/C=C/O)N=C
0.0, 0.7 ± 0.7, 25.1 ± 0.7, 25.7 ± 0.7, 27.2 ± 0.7, 35.5 ± 0.7